Isomers by computed energy, kcal/mol (electronic energies, gas phase; best shapes found; from a machine-learned potential, ±0.6 kcal/mol)

| isomer | energy |
|---|---|
| CN1CNC(=N)C(=S)C1Cl | 0.0 |
| N[C@@]12CN(CN1)[C@@H](Cl)C2=S | 6.2 |
| N=C1CN(CN)C(Cl)C1=S | 7.2 |
| C=N[C@@]1(N)CN[C@@H](Cl)C1=S | 9.0 |
| N=C1CN(C(Cl)C=S)CN1 | 9.7 |
| N[C@@]12CN3CN1[C@]2(S)[C@@H]3Cl | 11.6 |

| isomer | energy |
|---|---|
| C#CSSC(N)=O | 0.0 |
| [NH2+]=c1occ([S-])s1 | 1.8 |
| NC(=S)OC=C=S | 6.1 |
| C#CSSC(=N)O | 12.4 |
| NC(=S)OC1=CS1 | 34.1 |

| isomer | energy |
|---|---|
| CC#C/C(=C/CC)C(C)=O | 0.0 |
| CC#CC(/C=C/C)=C(\C)O | 5.0 |
| CC=C=C(C(C)=O)C1CC1 | 7.2 |
| C=C/C(C#CC)=C(/C)OC | 20.2 |

| isomer | energy |
|---|---|
| CC1C=CNC(=O)C1 | 0.0 |
| CC1C=CN=C(O)C1 | 11.5 |
| CC(C)/C=C\N=C=O | 14.8 |
| CC1=CC=NC(O)C1 | 20.5 |
| CC1C=C(O)N=CC1 | 20.6 |
| CC1(O)CC=CC=N1 | 20.8 |
| O[C@@H]1C[C@H]2C[C@H]2C=N1 | 31.6 |
| C[C@@]12CC=N[C@]1(O)C2 | 34.1 |

| isomer | energy |
|---|---|
| CC#COc1ccccn1 | 0.0 |
| CC(=C=O)C1CC=C=C=N1 | 61.9 |
| CC#COC1=C=CCC=N1 | 78.4 |

| isomer | energy |
|---|---|
| C=C=C(C=S)/C=N/N=C(C)C | 0.0 |
| C=C1SCC1=C=NN=C(C)C | 1.8 |
| C=C([S-])C(=C)C#[N+]N=C(C)C | 32.4 |